Computed reactions and their energies (electronic energies, gas phase; reactants and products apart; closed-shell steps only; from a machine-learned potential)

From NC(N)=C=C=S
* N=C(N)C=C=S, reaction energy -4.5 ± 0.4 kcal/mol  ([1,3] hydrogen shift)
* N=C([NH3+])C#C[S-], reaction energy 29.4 ± 0.4 kcal/mol  ([1,3] hydrogen shift)
* NC#CC(N)=S, reaction energy 7.6 ± 0.4 kcal/mol  ([1,3] shift of a group)
From C#CS/C(=C\C)CCP
* C/C=C1/CCPC[C]S1, reaction energy 5.9 ± 0.6 kcal/mol
From CC(N)(P)CS.CC(O)N=C=N
* C[C@H](O)/N=C/NP[C@](C)(N)CS, reaction energy -29.9 ± 0.8 kcal/mol  (addition)
From CS[C@H](C)[C@](C)(Br)CN
* Br.CS/C(C)=C(\C)CN, reaction energy 21.6 ± 0.7 kcal/mol  (loss of hydrogen bromide)
* C=N.CS[C@H](C)[C@H](C)Br, reaction energy 23.3 ± 0.6 kcal/mol
From C#CCCC#N.S=C=C1NS1
* C#CCCC(=N)C(=S)C1=NS1, reaction energy -21.9 ± 0.8 kcal/mol  (addition)
* C#CCCC1=NC([S-])=C2N[S+]12, reaction energy 10.1 ± 0.8 kcal/mol  ([3+2] cycloaddition)
From CCC(=C=CO)C(F)=S
* CCc1cc(O)sc1F, reaction energy -31.4 ± 0.6 kcal/mol
* CCC1=C(C=O)C1(F)S, reaction energy 13.2 ± 0.6 kcal/mol
* CC/C(C#CO)=C(\F)S, reaction energy 16.0 ± 0.6 kcal/mol  ([1,5] hydrogen shift)
* CC/C(=C\C=O)C(F)=S, reaction energy -20.0 ± 0.6 kcal/mol
From CCC(C)(C)C(=O)NN
* CCC(C)(C)/C(O)=N\N, reaction energy 15.9 ± 0.6 kcal/mol  ([1,3] hydrogen shift)
* C=C.CC(C)=C(O)NN, reaction energy 51.5 ± 0.6 kcal/mol  (loss of ethylene)
From CC(C)C(=S)C(C)CO
* CC(C)[C@]1(S)OC[C@H]1C, reaction energy 9.9 ± 0.6 kcal/mol
* C/C(CO)=C(/S)C(C)C, reaction energy 5.6 ± 0.6 kcal/mol
* C/C=C\O.CC(C)C=S, reaction energy 25.3 ± 0.6 kcal/mol
* C=CCO.CC(C)C=S, reaction energy 31.1 ± 0.6 kcal/mol
* CC(C)[C@H]1SOC[C@H]1C, reaction energy 5.6 ± 0.6 kcal/mol
* C=O.CCC(=S)C(C)C, reaction energy 21.0 ± 0.6 kcal/mol  (loss of formaldehyde)